Computed reactions, easiest found (electronic energies, gas phase; reactants and products apart; closed-shell steps only; machine-learned potential)

**C=C=N[C@H](OC)[C@@H](C)N**
* CC#N.CO/C=C(\C)N, activation energy 157 ± 3 kJ/mol   energy change -26 ± 3 kJ/mol
* CO[C@H]1N=C(C)C[C@H]1N, activation energy 308 ± 3 kJ/mol   energy change -119 ± 3 kJ/mol


**C=C1CC1[SiH3].C=NPCC**
* CCPNCCC1=C([SiH3])C1, activation energy 143 ± 3 kJ/mol   energy change -66 ± 3 kJ/mol
* C=NP(CC)[C@]1(C)C[C@H]1[SiH3], activation energy 156 ± 3 kJ/mol   energy change -169 ± 3 kJ/mol
* C=NP(CC)C[C@H]1C[C@@H]1[SiH3], activation energy 298 ± 3 kJ/mol   energy change -166 ± 3 kJ/mol


**CC1(CCF)CCN1**
* C=C.CC(=N)CCF, activation energy 245 ± 9 kJ/mol   energy change 42 ± 2 kJ/mol
* C=C(C)CCF.C=N, activation energy 259 ± 9 kJ/mol   energy change 67 ± 2 kJ/mol
* C/C(=C/CF)CCN, activation energy 263 ± 2 kJ/mol   energy change -21 ± 2 kJ/mol
* C=CC1(C)CCN1.F, activation energy 264 ± 2 kJ/mol   energy change 55 ± 2 kJ/mol


**C=C=C(C)[C@](C)(OC)[C@H](O)[SiH3]**
* C=C/C(C)=C(/C)OC.O=C[SiH3], activation energy 183 ± 3 kJ/mol   energy change 23 ± 3 kJ/mol
* C=C=C(C)C(C)OC.O=C[SiH3], activation energy 415 ± 3 kJ/mol   energy change 80 ± 3 kJ/mol